Lowest calculated barriers found (gas phase, no zero-point energy; reactants and products apart; closed-shell steps only)

From CC(C)C(N)COC#N
  C=C(N)C(C)C.N=C=O   barrier 149 ± 3 kJ/mol, ΔE = -54 ± 3 kJ/mol
  CC(C)C1CO[C]NN1   barrier 339 ± 3 kJ/mol, ΔE = +163 ± 3 kJ/mol
  CC1(C)C(=N)OCC1N   barrier 339 ± 3 kJ/mol, ΔE = -88 ± 3 kJ/mol
  CC1(C)N[C]OCC1N   barrier 353 ± 3 kJ/mol, ΔE = +59 ± 3 kJ/mol
  CCC.N#COCC=N   barrier 439 ± 3 kJ/mol, ΔE = +99 ± 3 kJ/mol
From C=C(OC)[SiH](CCC)SC
  C=C[Si](CCC)(OC)SC   barrier 266 ± 3 kJ/mol, ΔE = -156 ± 3 kJ/mol
  CCC[SiH](SC)C(=O)CC   barrier 301 ± 9 kJ/mol, ΔE = -67 ± 3 kJ/mol
  C=C(OC)[SiH2]CCC.C=S   barrier 331 ± 3 kJ/mol, ΔE = +215 ± 3 kJ/mol
  CCC[Si@@]1(SC)C[C@@H]1OC   barrier 333 ± 3 kJ/mol, ΔE = +71 ± 3 kJ/mol
  CO[C@@H]1C[C@H](C)C[Si@H]1SC   barrier 451 ± 3 kJ/mol, ΔE = -36 ± 3 kJ/mol
From C=CCB(C=O)C(Cl)C(O)O
  C=C/C=[B-](\C=[OH+])C(Cl)C(O)O   barrier 186 ± 4 kJ/mol, ΔE = +46 ± 3 kJ/mol
From CCC(=S)C(C)=C=N
  CC/C(S)=C(\C)C#N   barrier 85 ± 2 kJ/mol, ΔE = -78 ± 2 kJ/mol
  C/C(C=N)=C1\SC1C   barrier 187 ± 2 kJ/mol, ΔE = +7 ± 2 kJ/mol
  CC/C(S)=C(/C)C#N   barrier 237 ± 2 kJ/mol, ΔE = -81 ± 2 kJ/mol
  CC/C(S)=C1/CC1=N   barrier 239 ± 2 kJ/mol, ΔE = +121 ± 2 kJ/mol
  CCC(=S)C1(C)C=N1   barrier 255 ± 2 kJ/mol, ΔE = +90 ± 2 kJ/mol
  CC.CC(=C=S)C#N   barrier 302 ± 2 kJ/mol, ΔE = +41 ± 2 kJ/mol
  CC1=C(S)C(C)C1=N   barrier 319 ± 2 kJ/mol, ΔE = +1 ± 2 kJ/mol
From C=C=C(OC=O)C(N)O
  C=C=C(C=O)OC=O.N   barrier 158 ± 3 kJ/mol, ΔE = +36 ± 3 kJ/mol
  C=C=C1O[C@@H](O)O[C@H]1N   barrier 190 ± 3 kJ/mol, ΔE = -1 ± 3 kJ/mol
  C=C=C1O[C@@H](O)N[C@H]1O   barrier 194 ± 3 kJ/mol, ΔE = +3 ± 3 kJ/mol
  CC#COC=O.N=CO   barrier 224 ± 3 kJ/mol, ΔE = +80 ± 3 kJ/mol
  C=C=COC=O.NC=O   barrier 236 ± 3 kJ/mol, ΔE = +2 ± 3 kJ/mol
  C=C=C(C=N)OC=O.O   barrier 243 ± 3 kJ/mol, ΔE = +46 ± 3 kJ/mol
  C=C=C(O)C(N)O.[C-]#[O+]   barrier 262 ± 3 kJ/mol, ΔE = +18 ± 3 kJ/mol
From CC(=N)C(C)P.COC=C(O)O
  CO[C@@H](C(=O)O)[C@@](C)(N)[C@@H](C)P   barrier 22 ± 4 kJ/mol, ΔE = -166 ± 4 kJ/mol
  C=C(NC(O)(O)COC)C(C)P   barrier 167 ± 4 kJ/mol, ΔE = -87 ± 4 kJ/mol